Isomers, calculated energies in kJ/mol (gas phase, electronic energies; best shapes found; ±2 kJ/mol)

| isomer | energy |
|---|---|
| C[C@@H](Cl)[C@@H](C)PCl | 0 |
| CC(C)C(Cl)PCl | 8 |
| CP[C@@H](Cl)[C@@H](C)Cl | 68 |

| isomer | energy |
|---|---|
| CN1CCCN=C1CCl | 0 |
| CN1CCCN/C1=C/Cl | 64 |
| C=CCN/C(CCl)=N/C | 73 |

| isomer | energy |
|---|---|
| CC1=NOCC1CO | 0 |
| C=C1NOCC1CO | 72 |
| C=C(CO)C(=C)NO | 103 |

| isomer | energy |
|---|---|
| C/C(=C/NN)C(=O)O | 0 |
| C/C(=C\NN)C(=O)O | 14 |
| CC1=C(O)OC1NN | 181 |